Calculated reactions and barriers (electronic energies, gas phase; relative to separate molecules; products apart, ions in contact; closed-shell steps only; from a machine-learned potential)

CCO/C=C\C#C[CH2:1][N:2](C)[OH:3] → CCO/C=C\C#C/[CH:1]=[N:2]/C.[OH2:3] (loss of water): broken C1-H4, N2-O3; formed O3-H4; Ea = 60.5 ± 0.8 kcal/mol   energy change -23.9 ± 0.8 kcal/mol

CN(O)CC#C/C=C\[O:3][CH2:2][CH3:1] → CN(O)CC#C/C=C\[OH:3].[CH2:1]=[CH2:2] (loss of ethylene): broken C1-H4, C2-O3; formed O3-H4; Ea = 72.4 ± 0.8 kcal/mol   energy change +15.5 ± 0.8 kcal/mol

CCO/C=C\[C:1]#[C:2]CN(C)[OH:3] → CCO/C=C\[CH:1]=[C:2]1/CN(C)[O:3]1 (rearrangement): broken O3-H4; formed C1-H4, C2-O3; Ea = 82.8 ± 0.8 kcal/mol   energy change -7.0 ± 0.8 kcal/mol

---

CCCC[S:2][F:3].COC(CS)=[CH2:1] → CCCC[S:2]/[CH:1]=C(\CS)OC.[FH:3] (exchange): broken C1-H4, S2-F3; formed C1-S2, H4-F3; Ea = 42.9 ± 0.8 kcal/mol   energy change -20.8 ± 0.8 kcal/mol

CCC[CH2:3][S:4][F:5].CO[C:2](CS)=[CH2:1] → CCC[CH:3]=[S:4].CO[C:2](CS)([CH3:1])[F:5] (exchange): broken C3-H6, S4-F5; formed C1-H6, C2-F5; Ea = 45.5 ± 0.8 kcal/mol   energy change -21.0 ± 0.8 kcal/mol

CO[C:2](CS)=[CH2:1].C[CH2:3]CCSF → CO[C@:2](CS)([CH3:1])[C@@H:3](C)CCSF (addition): broken C3-H4; formed C1-H4, C2-C3; Ea = 92.2 ± 0.9 kcal/mol   energy change -18.0 ± 0.8 kcal/mol

CO[C:2](CS)=[CH2:1].C[CH2:3]CCSF → CO[C@H:2](CS)[CH2:1][C@@H:3](C)CCSF (addition): broken C3-H4; formed C1-C3, C2-H4; Ea = 99.0 ± 0.9 kcal/mol   energy change -17.6 ± 0.8 kcal/mol

---

N[CH:1]1[CH2:2][N:3]=N/[C:4]1=C/O → N[CH:1]=[CH2:2].O/C=[C-:4]/[N+]#[N:3] (retro-[3+2] cycloaddition): broken C1-C4, C2-N3; Ea = 62.1 ± 0.6 kcal/mol   energy change +49.4 ± 0.6 kcal/mol

C(=C1\N=N[CH2:3][CH:2]1[NH2:1])/[OH:4] → C(/C([N-]N=[CH2:3])=[CH:2]\[NH3+:1])=[O:4] (rearrangement): broken C2-C3, O4-H5; formed N1-H5; Ea = 69.6 ± 2.1 kcal/mol   energy change +44.1 ± 0.6 kcal/mol

NC1/C(=[CH:2]\O)N=N[CH2:1]1 → NC1C([CH2:2]O)=NN=[CH:1]1 ([1,5] hydrogen shift): broken C1-H3; formed C2-H3; Ea = 82.0 ± 0.6 kcal/mol   energy change +3.6 ± 0.6 kcal/mol

O/C=C1/N=N[CH2:3][CH:2]1[NH2:1] → O/C=C(/N=N\[CH3:3])[CH:2]=[NH:1] (rearrangement): broken N1-H4, C2-C3; formed C3-H4; Ea = 105.4 ± 0.6 kcal/mol   energy change +20.1 ± 0.6 kcal/mol

O/C=[C:3]1/N=NC[CH:2]1[NH2:1] → O/C=[CH:3]/N=N\C[CH:2]=[NH:1] (rearrangement): broken N1-H4, C2-C3; formed C3-H4; Ea = 107.0 ± 0.6 kcal/mol   energy change +28.4 ± 0.6 kcal/mol

---

C=C/[C:1](Br)=[N:2]\O.CO/[CH:3]=C\N=[S:4] → C=C[C@:1]1(Br)[N:2](O)[C@H:3](OC)C=N[S:4]1 ([4+2] cycloaddition): formed C1-S4, N2-C3; Ea = 22.5 ± 2.2 kcal/mol   energy change -32.4 ± 2.2 kcal/mol

C=C/C(Br)=N\[OH:1].CO/[CH:2]=C\N=S → C=C/C(Br)=N\[O-:1].CO[CH2:2]C=[N+]=S (hydrogen transfer between molecules): broken O1-H3; formed H3-C2; Ea = 40.5 ± 2.2 kcal/mol   energy change +17.9 ± 2.2 kcal/mol

C=[CH:1]/C(Br)=N\O.CO/[CH:2]=C\N=[S:3] → C=[C:1](/C(Br)=N\O)[CH:2](/C=N/[SH:3])OC (addition): broken C1-H4; formed C1-C2, H4-S3; Ea = 53.8 ± 2.2 kcal/mol   energy change -28.2 ± 2.2 kcal/mol